Addition: 10 computed examples (gas phase, electronic energies; relative to separate molecules)

barrier, reaction energy in kJ/mol
FC1NC=C1Cl.PCS/C=C/S | F[C@H]1N[C@H]([C@H](C=S)SCP)[C@H]1Cl | 55 ± 4 | -148 ± 4
CC=C=C=NC.COC1=NOC1 | C/C=C(/C#[N+]C)C1(OC)CO[N-]1 | 110 ± 4 | 49 ± 9
C=C(O)COC.N=C(S)CON | COCC(C)(O)SC(=N)CON | 125 ± 4 | -92 ± 4
FC1NC=C1Cl.PCS/C=C/S | F[C@H]1N=C[C@@]1(Cl)[C@H](CS)SCP | 133 ± 4 | -131 ± 4
CC1C=CNO1.Clc1cc[nH]c1 | C[C@H]1C[C@H]([C@]2(Cl)C=CN=C2)NO1 | 136 ± 4 | -36 ± 4
C=C(N)SCF.O=C1[C@H](O)[C@H]1S | N=C(CO[C@@H]1[C@H](O)[C@H]1S)SCF | 159 ± 4 | -99 ± 4
CB(C)/C=C/O.C[C@H]1[C@H](O)[C@@H]1O | CB(C)C[C@H](O)O[C@@H]1[C@@H](C)[C@@H]1O | 171 ± 4 | -58 ± 4
CC(O)(C(=O)Cl)N1OS1.N/C=C(/Cl)CS | C[C@](O)([C@H](Cl)O[C@](Cl)(C=N)CS)N1OS1 | 177 ± 4 | -10 ± 4
CC#CC=C=N.N=C(Cl)OCBr | CC(=C=C=C=N)NC(Cl)OCBr | 209 ± 4 | -11 ± 4
C#CC(N)SN.N=C/C(O)=C/F | C#C[C@H](N)SN[C@H](N)/C(O)=C/F | 214 ± 4 | -55 ± 4